[1,4] shift of a group: 4 computed examples (gas phase, electronic energies; closed-shell steps only; machine-learned potential)

barrier, reaction energy in eV
CC(=O)/C=C(\[O-])CS(C)(=O)=O | CC(=O)C(C)C(=O)CS(=O)[O-] | 2.95 ± 0.03 | -0.34 ± 0.03
FC1(OC(Cl)(Br)N=S)CC1 | FC1=[O+]C(Cl)(Br)N([S-])CC1 | 2.21 ± 0.09 | -0.07 ± 0.09
C=C1CCC(F)(N(C)C)O1 | CN(C)[C-]1CCC(CF)=[O+]1 | 2.46 ± 0.03 | 2.38 ± 0.03
CBC1=CC(N)S1 | C[BH-]1[S+]=C1/C=C/N | 0.40 ± 0.02 | -0.59 ± 0.02